Loss of methane, calculated (gas phase, no zero-point energy; products apart; closed-shell steps only; from a machine-learned potential, ±3 kJ/mol)

(barrier, reaction energy; kJ/mol)
C=C/C(S)=C(\CCl)SC>>C.C=CC(=S)C(=S)CCl  257  69
CS/C=C(/N)Br>>C.N=C(Br)C=S  339  65
CC/C(Br)=C(/N)C(C)=O>>C.C/C=C(/Br)C(N)=C=O  375  152
C[C@@H](C#C[C@H](C)O)NN>>C.CC(C#CC=O)NN  396  55